Calculated barriers for different R in [R]CC(=O)F with vinyl alcohol (addition) (electronic energies, gas phase; relative to separate molecules; closed-shell steps only; lowest routes found; machine-learned potential, ±0.03 eV)

R = fluoro: C=CO.O=C(F)CF → O=CCOC(F)CF

| R | barrier (eV) | reaction energy (eV) |
|---|---|---|
| cyclopropyl | 2.61 | 0.00 |
| silyl | 2.64 | 0.09 |
| fluoro | 2.58 | -0.08 |
| oxiranyl | 2.57 | -0.04 |
| tert-butyl | 2.67 | 0.09 |
| methyl | 2.61 | 0.04 |